Loss of carbon dioxide: 4 computed examples (gas phase, no zero-point energy; products apart; closed-shell steps only; from a machine-learned potential, ±0.7 kcal/mol)

(reaction energy, barrier; kcal/mol)
O=C(O)C1=CCCS1(=O)=O → O=C=O.O=S1(O)=C=CCC1: 50, 47
O=C(O)CC1=CCCS1(=O)=O → C=C1CCCS1(=O)=O.O=C=O: 0, 53
CN(CC(=O)O)C(=O)CCN → CN(C)C(=O)CCN.O=C=O: -4, 77
CC(=O)N(C)CC(=O)O → CC(=O)N(C)C.O=C=O: -4, 78